Calculated start, saddle point and product (gas phase, electronic energies; from a machine-learned potential, ±0.8 kcal/mol)

C=CC(=S)/C(=C/OC)ON=C → C#N.C=CC(=S)C(=O)COC (loss of hydrogen cyanide)

Reactant (Å):
C -2.333 -2.857 0.176
C -1.692 -1.738 0.532
C -1.061 -0.820 -0.430
S -1.268 -0.947 -2.058
C -0.230 0.224 0.169
C 0.155 1.330 -0.501
O 0.947 2.245 0.057
C 1.128 3.422 -0.728
O 0.085 0.131 1.511
N 1.114 -0.769 1.871
C 1.777 -1.298 0.922
H -2.409 -3.147 -0.863
H -2.785 -3.491 0.924
H -1.602 -1.471 1.576
H -0.185 1.491 -1.517
H 1.861 4.026 -0.207
H 0.190 3.969 -0.812
H 1.499 3.166 -1.720
H 1.611 -1.106 -0.132
H 2.558 -1.974 1.237

Transition state (Å), 18.1 kcal/mol above it:
C -2.645 -2.872 0.318
C -1.819 -1.873 0.652
C -1.388 -0.832 -0.283
S -1.740 -0.810 -1.882
C -0.597 0.274 0.372
C 0.174 1.139 -0.459
O 0.735 2.202 0.103
C 1.486 3.018 -0.795
O -0.492 0.325 1.603
N 1.571 -0.824 1.870
C 2.013 -0.672 0.745
H -3.044 -2.955 -0.684
H -2.933 -3.614 1.049
H -1.435 -1.776 1.658
H 0.124 1.083 -1.540
H 1.908 3.819 -0.198
H 0.835 3.430 -1.564
H 2.286 2.439 -1.256
H 1.352 -0.105 -0.062
H 2.972 -1.007 0.358

Product (Å), at -38.2 kcal/mol:
C -2.500 -2.909 0.739
C -1.855 -1.755 0.949
C -1.502 -0.811 -0.109
S -1.929 -0.945 -1.676
C -0.684 0.377 0.365
C 0.064 1.178 -0.675
O 0.847 2.137 -0.031
C 1.580 2.909 -0.954
O -0.655 0.658 1.539
N 1.672 -1.527 0.332
C 2.597 -1.214 0.943
H -2.803 -3.209 -0.254
H -2.721 -3.570 1.565
H -1.541 -1.463 1.941
H -0.659 1.626 -1.368
H 2.186 3.598 -0.374
H 0.916 3.482 -1.609
H 2.228 2.283 -1.575
H 0.674 0.483 -1.266
H 3.448 -0.939 1.522

Bond lengths, start to saddle to product (Å; atoms in order): O9–N10 1.41, 2.38, 3.41; C11–H19 1.08, 1.19, 3.38; C6–H19 2.86, 1.76, 1.10